Easiest reactions found, calculated (gas phase, no zero-point energy; products apart; closed-shell steps only; ±3 kJ/mol)

CSCC(N)C(=O)O

| product | reaction energy (kJ/mol) | barrier (kJ/mol) |
|---|---|---|
| CSCC=N.O[C]O | 271 | 287 |
| CSCC1NC1(O)O | 144 | 289 |
| CSCC(N)=C=O.O | 176 | 336 |
| CSCCN.O=C=O | -20 | 336 |

* * *

CC(C)C(CCN)C(=O)O

| product | reaction energy (kJ/mol) | barrier (kJ/mol) |
|---|---|---|
| C=CC.NCCC=C(O)O | 207 | 290 |
| CC(C)C(=C=O)CCN.O | 157 | 341 |
| CC(C)CCCNC(=O)O | -43 | 363 |
| CC(C)C(CCO)C(N)=O | 12 | 422 |
| C=N.CC(C)C(C)C(=O)O | 88 | 454 |

* * *

CC(=O)OC(CF)C(=O)O

| product | reaction energy (kJ/mol) | barrier (kJ/mol) |
|---|---|---|
| C[C@@]1(O)OC(=O)[C@@H](CF)O1 | 33 | 171 |
| CC1(O)OC(O)=C(CF)O1 | 140 | 214 |
| C=COC(C)=O.F.O=C=O | 20 | 235 |
| C=C1OC(CF)C(O)(O)O1 | 125 | 262 |
| C=C(OC(C)=O)C(=O)O.F | 47 | 266 |
| CC(=O)OC(CF)=C(O)O | 92 | 309 |
| C=C(O)OC(CF)C(=O)O | 115 | 319 |
| CC(=O)OCCF.O=C=O | -30 | 323 |

* * *

CP(C)CC(C(=O)O)C(C)(C)C

| product | reaction energy (kJ/mol) | barrier (kJ/mol) |
|---|---|---|
| C=C(C)C.CP(C)CC=C(O)O | 190 | 287 |
| CP(C)CC(=C=O)C(C)(C)C.O | 154 | 332 |
| CCP(C)C(C(=O)O)C(C)(C)C | 3 | 491 |